Computed reactions and their energies (gas phase, no zero-point energy; relative to the pair in contact; products in contact; closed-shell steps only; ±3 kJ/mol)

Start: C=[N+]([O-])[O-].CC(Cl)CCO

| product | reaction energy (kJ/mol) | kind |
|---|---|---|
| CC(CCO)C[N+](=O)[O-].[Cl-] | -176 | substitution at carbon |
| C=CCCO.C=[N+]([O-])O.[Cl-] | -5 | loss of chloride |
| C=CCCO.C[N+](=O)[O-].[Cl-] | -82 | loss of chloride |
| CC[N+](=O)[O-].OCC[CH-]Cl | 146 | substitution at carbon |

---

Start: C=[N+](C)C.CC(=O)Cl

| product | reaction energy (kJ/mol) | kind |
|---|---|---|
| CC(=O)[N+](C)(C)CCl | 35 |  |
| CC[N+](C)(C)C(=O)Cl | 39 |  |

---

Start: C=CCC1CO1.C=[N+]([O-])[O-]

| product | reaction energy (kJ/mol) | kind |
|---|---|---|
| C=CCC([O-])CC[N+](=O)[O-] | -96 |  |
| C=CCC([O-])CO[N+](=C)[O-] | 17 |  |
| C=CCC(C[O-])O[N+](=C)[O-] | 25 |  |
| C=CCC([O-])OCCN=O | -105 |  |

---

Start: C=[N+]([O-])[O-].O=[N+]([O-])/C=C\Cc1ccccc1

| product | reaction energy (kJ/mol) | kind |
|---|---|---|
| C=[N+]([O-])OC(C=[N+]([O-])[O-])Cc1ccccc1 | 6 | addition |

---

Start: C=[N+]([O-])[O-].O=CCOP(=O)(O)O

| product | reaction energy (kJ/mol) | kind |
|---|---|---|
| O=CCOP(=O)([O-])ON(O)CO | 39 |  |